Easiest reactions found, calculated (gas phase, no zero-point energy; products apart; machine-learned potential, ±2 kJ/mol)

C=C(CC)B(C)C

| product | barrier (kJ/mol) | reaction energy (kJ/mol) |
|---|---|---|
| C=C=CC.CBC | 201 | 192 |
| C.C=C1CCB1C | 257 | 127 |
| CCC1(C)CB1C | 264 | 95 |
| C=CCCB(C)C | 343 | 16 |